Substituent effects on [R]CC(=O)Cl with methanol, calculated (gas phase, no zero-point energy; reactants and products apart; lowest routes found; ±0.6 kcal/mol)

R = methyl: CCC(=O)Cl.CO → CCC(=O)OC.Cl

| R | barrier (kcal/mol) | reaction energy (kcal/mol) |
|---|---|---|
| 2-thienyl | 21 | -14 |
| amino | 16 | -13 |
| H | 16 | -13 |
| trifluoromethyl | 16 | -15 |
| 4-pyridyl | 17 | -14 |
| chloro | 15 | -14 |
| benzyl | 15 | -13 |
| trifluoromethoxy | 19 | -14 |
| fluoromethyl | 15 | -14 |
| acetyl | 16 | -14 |
| cyanomethyl | 17 | -15 |
| methyl | 15 | -13 |
| propargyl | 16 | -14 |